Calculated reactions (electronic energies, gas phase; closed-shell steps only)

CCC(C)(C)C(N)(CC)OC
* CCC(N)(CC)C(C)(C)OC, activation energy 89 ± 1 kcal/mol
* CC.CCC(C)(C)C(=N)OC, activation energy 100 ± 1 kcal/mol


CCB(O)C1(C)COCO1
* C=C(C)OCOB(O)CC, activation energy 48 ± 1 kcal/mol
* CC1=COCO1.CCBO, activation energy 54 ± 1 kcal/mol
* C=C1COCO1.CCBO, activation energy 60 ± 1 kcal/mol
* C=C(COCO)B(O)CC, activation energy 66 ± 1 kcal/mol
* CCB(O)/C(C)=C/OCO, activation energy 76 ± 1 kcal/mol
* CCB(O)/C(C)=C\OCO, activation energy 80 ± 1 kcal/mol
* CCB(O)C(C)(C)OC=O, activation energy 84 ± 2 kcal/mol